Computed reactions and barriers (electronic energies, gas phase; reactants and products apart; closed-shell steps only; ±0.7 kcal/mol)

reactant: C[C:2]#C/N=[CH:3]/P.[C-]#[N+]C/[CH:1]=N/C
product: [C-]#[N+]C/[C:1](=N/C)[CH:3](P)N=C=[CH:2]C
bonds: broken C1–H4; formed C1–C3, H4–C2
reaction energy: -31.1 kcal/mol
barrier: 49.0 kcal/mol

reactant: CC[SiH2:1]CCl.ClC1SC=[N:2]1
product: CC[SiH:1](CCl)[NH+:2]1[CH-]SC1Cl
bonds: broken Si1–H3; formed Si1–N2, H3–N2
reaction energy: 20.6 kcal/mol
barrier: 49.3 kcal/mol

reactant: CC[C@H](F)S[C@:1](CCl)([Cl:2])[CH2:3]C
product: CCC(F)S/[C:1](CCl)=[CH:3]/C.[ClH:2]
bonds: broken C1–Cl2, C3–H4; formed Cl2–H4
reaction energy: 16.7 kcal/mol
barrier: 51.8 kcal/mol

reactant: CC[C@H](F)S[C@@:1](CC)([Cl:2])[CH2:3]Cl
product: CCC(F)S/[C:1](CC)=[CH:3]/Cl.[ClH:2]
bonds: broken C1–Cl2, C3–H4; formed Cl2–H4
reaction energy: 16.5 kcal/mol
barrier: 52.1 kcal/mol

reactant: CC[C@H:1](F)[S:2][C@:3](CC)(CCl)[Cl:4]
product: CC[C:3](CCl)=[S:2].CC[CH:1](F)[Cl:4]
bonds: broken C1–S2, C3–Cl4; formed C1–Cl4
reaction energy: 18.7 kcal/mol
barrier: 75.7 kcal/mol

reactant: C[C@@H]1O[C@@:1]12[BH2-][O+]=C(Br)[O:2]2
product: CC1[O+]=[C:1]1[BH2-]OC(Br)=[O:2]
bonds: broken C1–O2
reaction energy: 3.4 kcal/mol
barrier: 4.2 kcal/mol

reactant: C[C@@H]1O[C@]12O[C:2](Br)=[O+][BH2-:1]2
product: C[C@@H]1O[C@]12O[C@@H:2](Br)O[BH:1]2
bonds: broken B1–H3; formed C2–H3
reaction energy: -21.2 kcal/mol
barrier: 41.2 kcal/mol

reactant: C[C@H]1[C@@:2]2(OC(Br)=[O+][BH2-:1]2)[O:3]1
product: CC([c:2]1oc(Br)[o+][bH-:1]1)[OH:3]
bonds: broken B1–H4, C2–O3; formed O3–H4
reaction energy: -12.4 kcal/mol
barrier: 63.8 kcal/mol

reactant: C[C@@H]1C(=O)[C@:1]2([NH2:2])C[C@@]1(C)C[S:3]2
product: C[C@@H]1C(=O)[C:1](=[NH:2])C[C@@]1(C)C[SH:3]
bonds: broken C1–S3, N2–H4; formed S3–H4
reaction energy: 15.7 kcal/mol
barrier: 58.4 kcal/mol

reactant: C[C@H]1[C@]2(C)CS[C@@:3]([NH2:4])(C2)[C:1]1=[O:2]
product: C[C@@H]([C@]1(C)CS[C:3](=[NH:4])C1)[C:1][OH:2]
bonds: broken C1–C3, N4–H5; formed O2–H5
reaction energy: 67.5 kcal/mol
barrier: 81.6 kcal/mol

reactant: O[SiH2][C:3]1([SH:4])N[N:2]1C#[CH:1]
product: O[SiH2][C:3](N[N:2]=C=[CH2:1])=[S:4]
bonds: broken N2–C3, S4–H5; formed C1–H5
reaction energy: -41.4 kcal/mol
barrier: 18.4 kcal/mol

reactant: C#C[N:1]1N[C:2]1(S)[SiH2]O
product: C#C[N-:1]/[NH+]=[C:2](/S)[SiH2]O
bonds: broken N1–C2
reaction energy: -10.1 kcal/mol
barrier: 23.6 kcal/mol

reactant: C#C[N:1]1N[C:2]1([SiH2]O)[SH:3]
product: C#C[NH:1]N[C:2]([SiH2]O)=[S:3]
bonds: broken N1–C2, S3–H4; formed N1–H4
reaction energy: -26.8 kcal/mol
barrier: 32.7 kcal/mol

reactant: C#CN1[NH:1][C:2]1([SiH2]O)[SH:3]
product: C#CN([NH2:1])[C:2]([SiH2]O)=[S:3]
bonds: broken N1–C2, S3–H4; formed N1–H4
reaction energy: -27.1 kcal/mol
barrier: 33.9 kcal/mol

reactant: O=C(F)C=[NH:1].OC1OC=N[PH:2]1
product: [O-]/C(F)=C\[NH2+:1][P:2]1N=COC1O
bonds: broken P2–H3; formed N1–P2, N1–H3
reaction energy: -5.2 kcal/mol
barrier: 13.8 kcal/mol

reactant: O=C(F)[CH:2]=[NH:1].OC1O[CH:3]=N[PH:4]1
product: O=C(F)[C@@H:2]([NH2:1])[C@@H:3]1N=[P:4][C@H](O)O1
bonds: broken P4–H5; formed N1–H5, C2–C3
reaction energy: -17.4 kcal/mol
barrier: 16.7 kcal/mol

reactant: C1=NPC([OH:3])O1.N=C[C:1](F)=[O:2]
product: N=C[C@:1](F)([OH:2])[O:3][C@@H]1OC=NP1
bonds: broken O3–H4; formed C1–O3, O2–H4
reaction energy: -5.7 kcal/mol
barrier: 39.5 kcal/mol

reactant: CO/C=C(/C)C[CH:1]1[CH2:2][NH:3]1
product: CO/C=C(/C)C/[CH:1]=[N:3]/[CH3:2]
bonds: broken C1–C2, N3–H4; formed C2–H4
reaction energy: -12.3 kcal/mol
barrier: 66.2 kcal/mol